Loss of carbon dioxide, calculated barrier and reaction energy (gas phase, electronic energies; products apart; closed-shell steps only)

barrier, reaction energy in kcal/mol
C=COC(=O)F>>C=CF.O=C=O  66.4 ± 0.4  -8.4 ± 0.4
C#CCC(=O)O>>C#CC.O=C=O  74.3 ± 0.2  -9.0 ± 0.2
C=C1CN1OC(=O)Cl>>ClCC1=NC1.O=C=O  31.3 ± 0.6  -53.1 ± 0.6
CO/C(Br)=C(\C(=O)O)C(C)O>>CO/C(Br)=C/C(C)O.O=C=O  58.4 ± 0.8  -4.3 ± 0.8
C#CCC(=O)O>>C=C=C.O=C=O  42.9 ± 0.2  -7.6 ± 0.3